Calculated reaction path (electronic energies, gas phase; machine-learned potential, ±2 kJ/mol)

C=CCC(C)(C=C)N=C → C=CCC/N=C(\C)C=C ([3,3] sigmatropic shift)

Start (Å)
C 0.2 -0.9 -2.9
C 0.1 -1.4 -1.6
C -0.8 -0.9 -0.5
C -0.1 0.0 0.5
C 1.1 -0.7 1.1
C -1.1 0.3 1.6
C -1.6 1.4 1.9
N 0.2 1.3 -0.2
C 1.4 1.6 -0.4
H 0.9 -1.3 -3.6
H -0.5 -0.1 -3.2
H 0.8 -2.2 -1.3
H -1.2 -1.7 -0.0
H -1.6 -0.3 -1.0
H 1.9 -0.9 0.4
H 1.6 -0.0 1.9
H 0.8 -1.6 1.6
H -1.4 -0.6 2.2
H -1.4 2.3 1.4
H -2.3 1.5 2.7
H 1.5 2.6 -0.9
H 2.2 1.1 -0.1

Saddle point (Å), 120 kJ/mol above the start
C 0.5 -0.2 -2.3
C 0.2 -1.3 -1.5
C -0.8 -1.1 -0.6
C -0.0 0.1 0.7
C 1.1 -0.7 1.3
C -1.1 0.3 1.6
C -1.8 1.5 1.8
N 0.2 1.2 -0.2
C 1.2 1.0 -1.0
H 1.3 -0.3 -3.1
H -0.3 0.4 -2.7
H 0.9 -2.1 -1.4
H -1.1 -2.0 0.1
H -1.7 -0.5 -0.8
H 1.8 -1.0 0.5
H 1.6 -0.0 2.0
H 0.7 -1.5 1.8
H -1.4 -0.5 2.3
H -1.6 2.3 1.1
H -2.6 1.6 2.5
H 1.4 1.9 -1.7
H 2.1 0.5 -0.8

Product (Å), -23 kJ/mol from the start
C 0.4 -0.1 -2.2
C 0.1 -1.5 -1.7
C -1.1 -2.0 -1.4
C 0.2 0.5 1.0
C 1.1 -0.6 1.5
C -0.8 0.9 2.0
C -1.6 2.1 1.9
N 0.2 1.1 -0.1
C 1.1 0.8 -1.1
H 1.0 -0.1 -3.1
H -0.5 0.4 -2.5
H 1.0 -2.1 -1.6
H -1.2 -3.0 -1.0
H -1.9 -1.4 -1.5
H 1.7 -1.0 0.7
H 1.7 -0.2 2.3
H 0.5 -1.4 1.9
H -1.0 0.3 2.9
H -1.5 2.7 1.1
H -2.3 2.3 2.7
H 1.4 1.7 -1.6
H 2.0 0.2 -0.8

Bond lengths, start to saddle to product (Å; atoms in order): C3–C4 1.55, 1.92, 3.70; C1–C9 3.71, 1.93, 1.53


C=C(C(C)C)N(C)C → C=C([C-](C)C)[NH+](C)C ([1,3] hydrogen shift)

Start (Å)
C 1.6 0.9 0.3
C 0.5 0.2 0.1
C -0.3 0.2 -1.2
C 0.4 0.9 -2.3
C -1.7 0.7 -0.9
N -0.1 -0.5 1.2
C -0.6 -1.8 1.0
C 0.6 -0.4 2.5
H 2.2 1.0 1.2
H 2.0 1.5 -0.6
H -0.4 -0.9 -1.4
H 1.4 0.5 -2.5
H -0.2 0.7 -3.2
H 0.5 1.9 -2.1
H -2.3 0.6 -1.9
H -2.2 0.3 -0.1
H -1.6 1.8 -0.7
H -1.1 -2.2 1.8
H 0.2 -2.5 0.7
H -1.3 -1.8 0.1
H 1.6 -0.9 2.4
H 0.8 0.7 2.8
H 0.0 -0.9 3.2

Saddle point (Å), 299 kJ/mol above the start
C 1.9 0.3 0.0
C 0.6 0.1 -0.1
C -0.4 0.5 -1.1
C 0.1 0.8 -2.4
C -1.5 1.5 -0.6
N -0.2 -0.8 0.9
C 0.3 -2.1 0.8
C -0.3 -0.3 2.3
H 2.5 -0.2 0.7
H 2.4 1.0 -0.7
H -1.0 -0.7 -0.0
H 0.8 0.1 -2.8
H -0.8 0.8 -3.1
H 0.5 1.8 -2.5
H -2.3 1.5 -1.3
H -1.9 1.3 0.4
H -1.0 2.5 -0.5
H -0.3 -2.8 1.4
H 1.4 -2.2 1.2
H 0.3 -2.5 -0.2
H 0.7 -0.3 2.8
H -0.6 0.8 2.2
H -1.0 -0.9 2.8

Product (Å), 243 kJ/mol from the start
C 1.9 -0.0 -0.1
C 0.5 0.0 -0.2
C -0.3 0.6 -1.1
C 0.3 1.2 -2.3
C -1.7 1.2 -0.8
N -0.2 -0.7 0.9
C 0.2 -2.1 1.0
C -0.1 -0.0 2.2
H 2.4 -0.8 0.4
H 2.5 0.6 -0.7
H -1.2 -0.7 0.6
H 1.1 0.6 -2.7
H -0.4 1.3 -3.1
H 0.7 2.2 -2.1
H -2.4 1.0 -1.6
H -2.1 0.8 0.1
H -1.6 2.2 -0.7
H -0.5 -2.6 1.7
H 1.2 -2.2 1.3
H 0.1 -2.6 -0.0
H 1.0 -0.0 2.5
H -0.4 1.0 2.1
H -0.7 -0.6 3.0

Changing bonds at start, saddle and product (Å; atoms numbered as listed): C3–H11 1.09, 1.62, 2.30; N6–H11 2.71, 1.21, 1.02


CCC1=C(O)C(=O)CC(C)C1 → C.C=C1CC(C)CC(=O)C1=O (loss of methane)

Start (Å)
C -0.2 -1.6 2.4
C -0.9 -1.7 1.0
C -0.6 -0.6 0.1
C -1.3 0.6 0.1
O -2.4 0.8 1.0
C -1.1 1.7 -0.8
O -1.6 2.7 -0.7
C -0.0 1.4 -1.9
C 1.1 0.5 -1.4
C 1.9 1.3 -0.4
C 0.5 -0.8 -0.8
H -0.4 -2.4 3.0
H -0.4 -0.6 2.9
H 0.9 -1.5 2.2
H -2.0 -1.8 1.2
H -0.6 -2.6 0.6
H -2.5 0.1 1.6
H -0.6 0.9 -2.7
H 0.3 2.4 -2.3
H 1.7 0.3 -2.2
H 2.8 0.6 -0.0
H 1.4 1.5 0.5
H 2.4 2.2 -0.8
H 1.3 -1.3 -0.3
H 0.2 -1.4 -1.7

Saddle point (Å), 288 kJ/mol above the start
C -0.6 -0.6 2.8
C -1.0 -1.7 0.9
C -0.7 -0.8 -0.1
C -1.3 0.4 -0.0
O -2.0 0.6 1.0
C -0.9 1.6 -0.9
O -1.4 2.7 -0.7
C 0.0 1.3 -2.0
C 1.1 0.3 -1.6
C 2.0 0.9 -0.5
C 0.5 -1.0 -1.1
H -0.5 -1.7 3.1
H -1.2 -0.1 3.6
H 0.3 -0.2 2.6
H -2.0 -1.8 1.2
H -0.4 -2.6 1.0
H -1.5 -0.1 1.9
H -0.6 0.8 -2.8
H 0.4 2.2 -2.4
H 1.8 0.1 -2.4
H 2.8 0.3 -0.2
H 1.4 1.2 0.4
H 2.4 1.9 -0.8
H 1.2 -1.6 -0.6
H 0.1 -1.5 -2.0

Product (Å), 71 kJ/mol from the start
C -0.6 1.2 3.0
C -0.9 -2.2 0.7
C -0.7 -1.3 -0.3
C -1.5 -0.0 -0.2
O -2.6 0.0 0.3
C -0.9 1.2 -0.8
O -1.2 2.3 -0.4
C 0.1 1.0 -1.9
C 1.1 -0.1 -1.6
C 1.9 0.3 -0.3
C 0.3 -1.4 -1.3
H -0.5 0.1 3.2
H -0.7 1.7 3.9
H 0.3 1.6 2.5
H -1.7 -2.1 1.4
H -0.3 -3.1 0.7
H -1.5 1.3 2.4
H -0.4 0.8 -2.8
H 0.6 2.0 -2.1
H 1.8 -0.2 -2.4
H 2.7 -0.5 -0.1
H 1.3 0.4 0.6
H 2.5 1.3 -0.5
H 1.0 -2.2 -1.1
H -0.1 -1.7 -2.3

Bond lengths, start to saddle to product (Å; atoms in order): C1–C2 1.53, 2.23, 4.10; O5–H17 0.96, 1.25, 2.75; C1–H17 2.96, 1.35, 1.09